Calculated reactions, lowest barriers found (gas phase, electronic energies; products apart; closed-shell steps only; ±3 kJ/mol)

reaction, reaction energy, barrier (kJ/mol)
CCC(CO)(CCCl)OC -> C=CC(CC)(CO)OC.Cl | 76 | 253
CCC(CO)(CCCl)OC -> CC/C(=C/CCl)CO.CO | 75 | 293
CCC(CO)(CCCl)OC -> CC/C(=C/O)CCCl.CO | 54 | 295
CCC(CO)(CCCl)OC -> CCCC(O)(CCCl)OC | -38 | 370
CCC(CO)(CCCl)OC -> C=O.CCC(CCCl)OC | 78 | 428